Computed reactant, transition state and product (gas phase, electronic energies; machine-learned potential, ±2 kJ/mol)

N#CC1=CNCC1=O → N#C/C(C=N)=C1/CO1 ([1,5] shift of a group)

12
reactant, positions in Å
N 2.85 1.85 -1.06
C 1.92 1.24 -0.73
C 0.79 0.50 -0.33
C -0.35 0.31 -1.06
N -1.27 -0.44 -0.42
C -0.78 -0.85 0.88
C 0.62 -0.21 0.95
O 1.38 -0.31 1.88
H -0.56 0.70 -2.04
H -2.16 -0.68 -0.80
H -0.69 -1.93 0.97
H -1.40 -0.47 1.69

12
transition state, 257 kJ/mol above the reactant
N 2.75 1.84 -1.15
C 1.85 1.22 -0.76
C 0.73 0.47 -0.32
C -0.47 0.29 -1.13
N -1.45 -0.40 -0.67
C -0.48 -0.93 1.34
C 0.62 -0.18 0.87
O 1.20 -0.45 1.98
H -0.49 0.76 -2.11
H -2.23 -0.46 -1.32
H -0.47 -2.01 1.22
H -1.21 -0.47 1.98

12
product, 210 kJ/mol relative to the reactant
N 2.67 1.73 -1.01
C 1.73 1.13 -0.70
C 0.55 0.40 -0.37
C -0.56 0.35 -1.34
N -1.63 -0.29 -1.09
C -0.21 -1.02 1.78
C 0.45 -0.22 0.80
O 1.17 -0.42 1.90
H -0.38 0.90 -2.27
H -2.28 -0.21 -1.87
H -0.21 -2.09 1.68
H -0.94 -0.57 2.43

Changing bonds at start, saddle and product (Å; atoms numbered as listed): N5-C6 1.45, 2.29, 3.28; C6-O8 2.44, 1.87, 1.50